Calculated reactions (gas phase, electronic energies; reactants and products apart; from a machine-learned potential, ±0.7 kcal/mol)

C/N=[C:1](\ON)[Cl:2].C1ON[NH:3]1>>C/N=[C:1](\ON)[N:3]1CON1.[ClH:2]
broken C1–Cl2, N3–H4; formed C1–N3, Cl2–H4
barrier 28 kcal/mol, ΔE -14 kcal/mol

C/[N:1]=[C:2](/Cl)ON.C1ON[NH:3]1>>C[NH:1][C:2](Cl)(ON)[N:3]1CON1
broken N3–H4; formed N1–H4, C2–N3
barrier 44 kcal/mol, ΔE -23 kcal/mol